Calculated reaction energies (electronic energies, gas phase; relative to separate molecules; products apart, ions in contact; closed-shell steps only; machine-learned potential)

**Br.CC(C)(C)CN=C=O**

| product | reaction energy (kJ/mol) |
|---|---|
| CC(C)(C)CNC(=O)Br | -70 ± 3 |
| CC(C)(C)C/N=C(/O)Br | 8 ± 3 |


**Cl.O=C=NCC(F)(F)F**

| product | reaction energy (kJ/mol) |
|---|---|
| O=C(Cl)NCC(F)(F)F | -65 ± 3 |
| O/C(Cl)=N/CC(F)(F)F | 5 ± 3 |
| F.O=C=NCC(F)(F)Cl | 28 ± 3 |


**BCB(O)C#C.CN(O)C1=CNO1**

| product | reaction energy (kJ/mol) |
|---|---|
| BCB(O)C(=C)ON(C)C1=CNO1 | -122 ± 4 |


**C/C=C(\C)SSN**

| product | reaction energy (kJ/mol) |
|---|---|
| CC(=S)C(C)SN | 23 ± 2 |
| C/C=C(\C)S.N=S | 206 ± 9 |
| C=CC(C)=S.NS | 126 ± 2 |
| CC#CC.NSS | 147 ± 2 |


**CS(=O)CN=C=O.[SiH4]**

| product | reaction energy (kJ/mol) |
|---|---|
| C[SH+]CN=C=O.[O-][SiH3] | -26 ± 2 |
| C=NC=O.CSO[SiH3] | -56 ± 2 |
| CSCN([SiH3])C(=O)O | -276 ± 2 |


**CC(=O)OC1(C)CC1**

| product | reaction energy (kJ/mol) |
|---|---|
| C=C(C)COC(C)=O | -27 ± 1 |
| C=C1CC1.CC(=O)O | 113 ± 1 |
| CC(=O)O.CC1=CC1 | 161 ± 1 |
| C=C(O)OC1(C)CC1 | 106 ± 1 |


**OC1=CCCN=C1**

| product | reaction energy (kJ/mol) |
|---|---|
| C=C/C(O)=C\N=C | 74 ± 2 |
| OC1=CN=CCC1 | -6 ± 2 |
| OC1=CNCC=C1 | 26 ± 2 |
| O=C1C=NCCC1 | -36 ± 2 |
| OC1=CCC=[NH+][CH-]1 | 101 ± 2 |
| O[C@@H]1[C@H]2CC=N[C@@H]12 | 56 ± 2 |
| OC12C=CCN1C2 | 83 ± 2 |


**C=C1S[C@@H](N)O[C@@H]1C=O**

| product | reaction energy (kJ/mol) |
|---|---|
| CC(=S)C(C=O)OC=N | 15 ± 3 |
| C=C(S)C(C=O)OC=N | 40 ± 3 |
| C=C(SC=N)C(O)C=O | 39 ± 3 |
| C=C(SC=O)C(N)C=O | -1 ± 3 |
| C=C1SC(N)O/C1=C/O | 20 ± 3 |